Calculated reactions, lowest barriers found (electronic energies, gas phase; products apart; ±0.02 eV)

{
 "reactant": "CC(=O)C(O)=C=N",
 "reactions_ev": [
  {
   "product": "C/C(O)=C(\\O)C#N",
   "barrier": 1.12,
   "reaction_energy": -0.84,
   "type": "[1,5] hydrogen shift"
  },
  {
   "product": "CC1(O)C(=N)C1=O",
   "barrier": 1.48,
   "reaction_energy": 1.35
  },
  {
   "product": "C=C(O)C(=O)C=N",
   "barrier": 2.14,
   "reaction_energy": -0.52
  },
  {
   "product": "CC(=O)C1(O)C=N1",
   "barrier": 2.3,
   "reaction_energy": 0.23
  },
  {
   "product": "CC(=O)C(=O)C#N.[H][H]",
   "barrier": 3.02,
   "reaction_energy": 0.31,
   "type": "loss of hydrogen"
  }
 ]
}